Calculated reactions, lowest barriers found (electronic energies, gas phase; reactants and products apart; closed-shell steps only; machine-learned potential)

reaction, reaction energy, barrier (kcal/mol)
C=NPCCN >> C1CPNCN1  -16.9 ± 0.4  45.8 ± 0.4
C=NPCCN >> C=[NH+][P-]CCN  15.6 ± 0.4  55.3 ± 0.4
C=NPCCN >> C=CPN=C.N  16.3 ± 0.4  62.7 ± 0.4
C=NPCCN >> C=N.C=NPC  22.1 ± 0.4  106.7 ± 0.4
C=CO.[SiH3]C1C=CCC1 >> O=CC[C@@H]1CC[C@H]([SiH3])C1  -30.2 ± 0.6  28.6 ± 0.6
C=CO.[SiH3]C1C=CCC1 >> O=CC[C@@H]1CC[C@@H]([SiH3])C1  -30.0 ± 0.6  32.8 ± 0.6
C=CO.[SiH3]C1C=CCC1 >> C=CO[C@@H]1CCC[C@@H]1[SiH3]  -16.3 ± 0.6  48.5 ± 0.7
CCCPOC >> C=POC.CC  17.7 ± 0.4  88.1 ± 2.0
CP(C)C1C=CCC1.S >> CP(C)[C@@H]1CC[C@@H](S)C1  -19.3 ± 0.6  46.1 ± 0.7
CP(C)C1C=CCC1.S >> CP(C)[C@@H]1CC[C@H](S)C1  -18.1 ± 0.6  50.0 ± 0.6
C#CC/C(SN(C)O)=C(/C)F >> C#CCC(=S)C(C)F.C=NO  5.3 ± 0.8  36.3 ± 0.8
C#CC/C(SN(C)O)=C(/C)F >> C#CC/C(SN=C)=C(/C)F.O  -22.9 ± 0.8  50.0 ± 0.8
C#CC/C(SN(C)O)=C(/C)F >> C#CC/C(S)=C(/C)F.CN=O  16.5 ± 0.8  54.4 ± 2.1
C#CC/C(SN(C)O)=C(/C)F >> C=C(F)C1(SN(C)O)CC1=C  6.5 ± 0.8  58.5 ± 0.8
CNNC(Br)C=O >> C[NH+]1NC1C([O-])Br  30.9 ± 0.5  33.7 ± 0.6
CNNC(Br)C=O >> CN.N=C(Br)C=O  -3.2 ± 0.5  50.9 ± 0.5
CNNC(Br)C=O >> CN1N[C@@H](Br)[C@H]1O  9.2 ± 0.5  50.9 ± 0.5
CNNC(Br)C=O >> CNN[C]C(O)Br  33.5 ± 0.5  66.2 ± 0.5
C[SiH2]SC1C=CPC1 >> C1=CCP=C1.C[SiH2]S  11.2 ± 0.6  37.4 ± 0.6
C[SiH2]SC1C=CPC1 >> C[SiH3].S=C1C=CPC1  35.8 ± 0.6  71.1 ± 0.6
C[SiH2]SC1C=CPC1 >> C[SiH2]SC1CC=PC1  -1.5 ± 0.6  87.4 ± 2.1
C[SiH2]SC1C=CPC1 >> C1[SiH2]S[C@@H]2CPC[C@@H]12  -15.2 ± 0.6  93.0 ± 0.6
C1=CCCC1.c1ccncc1 >> C1=C[C@@H]2N=C[C@H]1[C@@H]1CCC[C@@H]12  -5.7 ± 0.8  29.8 ± 0.8
C1=CCCC1.c1ccncc1 >> C1=C[C@@H]([C@@H]2C=CCC2)CN=C1  8.6 ± 0.8  51.7 ± 0.8
C1=CCCC1.c1ccncc1 >> C1=CC(C2CC=CC2)N=CC1  8.0 ± 0.8  73.0 ± 0.8
C1=CCCC1.c1ccncc1 >> C1=CC(C2CC=CC2)C=NC1  9.6 ± 0.8  73.9 ± 0.8